Isomers, calculated energies in kcal/mol (gas phase, electronic energies; best shapes found; from a machine-learned potential, ±0.7 kcal/mol)

| isomer | energy |
|---|---|
| CNS/C(N)=N\C(=O)OC | 0 |
| CNSC(=N)NC(=O)OC | 1 |
| CNSC(=N)/N=C(/O)OC | 22 |